Calculated relative energies of isomers, kcal/mol (gas phase, electronic energies; best shapes found)

| isomer | energy |
|---|---|
| C=NC(O)(N=O)N=O | 0.0 |
| CN([O-])C(N=O)=[N+]=O | 39.5 ± 2.1 |
| CN1O/C1=N/ON=O | 40.7 ± 0.6 |
| CN1OC12ON2N=O | 49.2 ± 0.6 |
| CN1OC1(N=O)N=O | 52.1 ± 0.6 |

---

| isomer | energy |
|---|---|
| C/C=N/N=C/NS | 0.0 |
| CC1N=NCN1S | 0.8 ± 0.5 |
| C=C/N=N\CNS | 25.5 ± 0.5 |
| C=C/N=[NH+]\CN[S-] | 40.1 ± 2.1 |

---

| isomer | energy |
|---|---|
| C=C[C@@H]1C[C@H]2NCN1N2 | 0.0 |
| C=CC1C=CNCN1N | 3.3 ± 0.7 |
| C[C@@H]1NN2CNC=C[C@@H]12 | 6.7 ± 0.7 |
| C/C=C/C=C\NCN=N | 10.7 ± 0.7 |
| C[C@@H]1[C@@H]2C=CN1CN2N | 11.1 ± 0.7 |

---

| isomer | energy |
|---|---|
| CCC1OCC(=O)O1 | 0.0 |
| CCC(=O)OCC=O | 3.7 ± 0.3 |
| O[C@@]12CC[C@@H](OC1)O2 | 12.3 ± 0.3 |
| C/C=C\OC(=O)CO | 13.0 ± 0.3 |
| C/C=C/OCC(=O)O | 13.7 ± 0.3 |
| CCC1OC=C(O)O1 | 29.5 ± 0.3 |

---

| isomer | energy |
|---|---|
| CC(C)(Br)C(=O)N=C=O | 0.0 |
| COC1=NC(=O)CC1Br | 12.1 ± 0.6 |
| C/C(Br)=C1\N=C(O)CO1 | 24.4 ± 0.6 |
| CO/C(N=C=O)=C(/C)Br | 31.2 ± 0.6 |
| COC1=NC(=O)C1(C)Br | 34.5 ± 0.6 |
| C=C(Br)/C(=N\C=O)OC | 40.1 ± 0.6 |

---

| isomer | energy |
|---|---|
| CCC(OC)N(C)C#N | 0.0 |
| CNC(C)COCC#N | 2.7 ± 0.6 |
| COCC(C)N(C)C#N | 4.2 ± 0.6 |
| COCC1CN[C]N1C | 22.7 ± 0.6 |

---

| isomer | energy |
|---|---|
| c1cc(C2CN2)co1 | 0.0 |
| N=CCC=C=CC=O | 12.1 ± 0.6 |
| C#C/C(=C\O)C1CN1 | 33.4 ± 0.6 |
| C#C[C@@H](C=O)[C@@H]1CN1 | 34.6 ± 0.6 |
| C#C[C@H]1[C@H](O)N2C[C@@H]12 | 45.5 ± 0.6 |
| C1=COCC=1C1CN1 | 60.9 ± 0.6 |

---

| isomer | energy |
|---|---|
| C=C(/C=C(/C)C#CBr)CCO | 0.0 |
| CC1=C(C(/C)=C\CO)/C1=C/Br | 8.6 ± 0.8 |
| CC1=C(C(/C)=C/CO)/C1=C/Br | 9.6 ± 0.8 |
| CC(=C=C(C)CCO)C#CBr | 12.6 ± 0.8 |

---

| isomer | energy |
|---|---|
| CCC(S)CC=O | 0.0 |
| CC[C@@H]1C[C@H](O)S1 | 3.2 ± 0.5 |
| CC[C@@H]1C[C@@H](O)S1 | 3.2 ± 0.5 |
| CCC(S)/C=C/O | 7.4 ± 0.5 |

---

| isomer | energy |
|---|---|
| CN1C=CNC1(F)S | 0.0 |
| C[N+]1=CCNC1(F)[S-] | 14.9 ± 0.6 |
| C[NH+]1C=CNC1(F)[S-] | 18.5 ± 0.6 |
| CN1CC=[NH+]C1(F)[S-] | 20.9 ± 0.6 |